Reactions found by calculation (electronic energies, gas phase; reactants and products apart; closed-shell steps only)

reactant: N=C=C1O[CH2:1][S:2]1
product: N=C=C([O+]=[CH2:1])[S-:2]
bonds: broken C1–S2
reaction energy: +17.9 ± 2.1 kcal/mol
barrier: 31.1 ± 2.0 kcal/mol

reactant: N=C=C1S[CH2:2][O:1]1
product: N=C=C([S+]=[CH2:2])[O-:1]
bonds: broken O1–C2
reaction energy: +7.8 ± 2.1 kcal/mol
barrier: 38.1 ± 2.0 kcal/mol

reactant: N=[C:1]=C1O[CH2:2][S:3]1
product: N=[C:1]1C(=[S:3])O[CH2:2]1
bonds: broken C2–S3; formed C1–C2
reaction energy: -30.3 ± 0.4 kcal/mol
barrier: 38.4 ± 2.0 kcal/mol

reactant: C[C:4](OC=N)=[CH2:3].PC=[C:1]=C1N[NH:2]1
product: C[CH:4](OC=N)[CH2:3]/[C:1](=C\P)C1=[N:2]N1
bonds: broken N2–H5; formed C1–C3, H5–C4
reaction energy: -48.9 ± 0.8 kcal/mol
barrier: 26.9 ± 0.9 kcal/mol

reactant: C([PH2:1])=[C:2]=C1NN1.C[C:4](OC=N)=[CH2:3]
product: C[C:4](OC=N)([C:2](C=[PH:1])=C1NN1)[CH3:3]
bonds: broken P1–H5; formed C2–C4, H5–C3
reaction energy: -46.3 ± 0.8 kcal/mol
barrier: 30.1 ± 0.8 kcal/mol

reactant: N=N[C@:1]1([OH:2])[C@H](F)[C@H](Cl)C[S:3]1
product: N=N[C:1]([C@H](F)[C@H](Cl)C[SH:3])=[O:2]
bonds: broken C1–S3, O2–H4; formed S3–H4
reaction energy: +11.3 ± 0.7 kcal/mol
barrier: 44.5 ± 0.8 kcal/mol

reactant: N=N[C@@]1(O)S[CH2:1][C@@H:2]([Cl:3])[C@H]1F
product: N=N[C@@]1(O)S[CH:1]=[CH:2][C@H]1F.[ClH:3]
bonds: broken C1–H4, C2–Cl3; formed Cl3–H4
reaction energy: +22.0 ± 0.7 kcal/mol
barrier: 65.3 ± 0.7 kcal/mol

reactant: Cc1cc[c:3]([C:2]2([CH2:4][OH:5])[NH+]=CC=[CH:1]2)cc1
product: Cc1cc[c:3]([CH2:4][C:2]2=[NH+]C=C[CH:1]2[OH:5])cc1
bonds: broken C2–C3, C4–O5; formed C1–O5, C3–C4
reaction energy: +3.0 ± 1.0 kcal/mol
barrier: 62.5 ± 1.0 kcal/mol

reactant: C=[C:1]=C(C)[S:2][C:3](=O)[NH:4]N
product: C=[CH:1]C(C)=[S:2].N[N:4]=[C:3]=O
bonds: broken S2–C3, N4–H5; formed C1–H5
reaction energy: +10.2 ± 0.6 kcal/mol
barrier: 42.3 ± 0.6 kcal/mol

reactant: C=C=C(C)[S:1][C:2](=O)[NH:3]N
product: C=C=C(C)[SH:1].N[N:3]=[C:2]=O
bonds: broken S1–C2, N3–H4; formed S1–H4
reaction energy: +28.0 ± 0.6 kcal/mol
barrier: 52.4 ± 0.7 kcal/mol

reactant: N#C/N=C(/Cl)[CH:1]1N[CH2:2]1
product: N#C/N=C(/Cl)[CH-:1][NH+]=[CH2:2]
bonds: broken C1–C2
reaction energy: +0.8 ± 0.6 kcal/mol
barrier: 36.2 ± 0.6 kcal/mol

reactant: Cl/C(=N/[C:2]#[N:1])C1C[NH:3]1
product: ClC1=N[C:2](=[NH:1])[N:3]2CC12
bonds: broken N3–H4; formed N1–H4, C2–N3
reaction energy: -8.4 ± 0.6 kcal/mol
barrier: 64.0 ± 0.6 kcal/mol